Easiest reactions found, calculated (gas phase, electronic energies; products apart; closed-shell steps only; machine-learned potential)

**CPCC1CSCN1**
  C=NC(CS)CPC   Ea = 50 ± 1 kcal/mol, ΔE 15 ± 1 kcal/mol
  C=[NH+]C(C[S-])CPC   Ea = 63 ± 2 kcal/mol, ΔE 53 ± 2 kcal/mol
  CPC/C=N\CSC   Ea = 74 ± 1 kcal/mol, ΔE 15 ± 1 kcal/mol
  C=C(CPC)NCS   Ea = 80 ± 2 kcal/mol, ΔE 13 ± 1 kcal/mol
  CPC/C=N/CSC   Ea = 96 ± 1 kcal/mol, ΔE 13 ± 1 kcal/mol
  C1=NCSC1.CPC   Ea = 100 ± 1 kcal/mol, ΔE 15 ± 1 kcal/mol

---

**CC1=C=C(F)NOC1=S**
  CC1=C2C(F)=NOC12S   Ea = 55 ± 1 kcal/mol, ΔE 10 ± 1 kcal/mol
  CC#CC#N.F.O=C=S   Ea = 62 ± 1 kcal/mol, ΔE -73 ± 1 kcal/mol

---

**CO[C@]1(N=O)[C@@H](N)OC1(C)C**
  CO/C(=N/O)C(C)(C)OC=N   Ea = 15 ± 1 kcal/mol, ΔE -20 ± 1 kcal/mol
  COC1=[N+]([O-])C(N)OC1(C)C   Ea = 25 ± 1 kcal/mol, ΔE -24 ± 1 kcal/mol
  C=C(C)OC(N)/C(=N\O)OC   Ea = 29 ± 1 kcal/mol, ΔE -16 ± 1 kcal/mol
  CC(C)=O.CO/C(=C/N)N=O   Ea = 36 ± 1 kcal/mol, ΔE 0 ± 1 kcal/mol
  COC(C=N)(N=O)C(C)(C)O   Ea = 62 ± 1 kcal/mol, ΔE 0 ± 1 kcal/mol